Computed reactions, easiest found (electronic energies, gas phase; reactants and products apart; closed-shell steps only)

reaction, barrier, reaction energy (kJ/mol)
CCOC1CCCC1 >> C1=CCCC1.CCO  302 ± 1  66 ± 1
CCOC1CCCC1 >> C/C=[O+]\[CH-]CCCC  393 ± 1  253 ± 1
CC(Cl)c1ccco1 >> C=Cc1ccco1.Cl  199 ± 3  67 ± 2
CC(Cl)c1ccco1 >> C/C=C1/C=CC(Cl)O1  199 ± 3  44 ± 2
CC(Cl)c1ccco1 >> C/C=C1\C=CC(Cl)O1  201 ± 2  49 ± 2
CC(Cl)c1ccco1 >> C/C(Cl)=C/C=C\C=O  342 ± 2  58 ± 3
CC(Cl)c1ccco1 >> C/C(Cl)=C1/C=CCO1  359 ± 2  56 ± 2
CC(Cl)c1ccco1 >> C=C=CC(=O)C(C)Cl  383 ± 2  117 ± 2
NCC(Cl)c1ccco1 >> NC/C=C1/C=CC(Cl)O1  194 ± 3  50 ± 3
NCC(Cl)c1ccco1 >> C=N.Cl/C=C1/CC=CO1  264 ± 3  176 ± 3
NCC(Cl)c1ccco1 >> [NH3+]C[C-](Cl)c1ccco1  265 ± 3  242 ± 3
NCC(Cl)c1ccco1 >> Cl[C@H]1CN[C@]12C=CCO2  356 ± 3  97 ± 3
NCC(Cl)c1ccco1 >> NC/C(Cl)=C1\C=CCO1  382 ± 3  61 ± 3
NCC(Cl)c1ccco1 >> Cl[C@H]1CN[C@@H]2CC=C1O2  400 ± 3  158 ± 3
NCC(Cl)c1ccco1 >> C=N.ClCc1ccco1  442 ± 3  103 ± 3
CC(Br)SN.O=C(O)C1CO1 >> C[C@H](Br)SNC(=O)[C@H]1CO1.O  187 ± 3  -19 ± 3
CC(Br)SN.O=C(O)C1CO1 >> C[C@H](Br)SN[C@H](CO)C(=O)O  214 ± 3  -131 ± 3
CC(Br)SN.O=C(O)C1CO1 >> CC=S=N.O=C(O)C(Br)CO  255 ± 3  25 ± 3
CC(Br)SN.O=C(O)C1CO1 >> C1CO1.CC(Br)SNC(=O)O  358 ± 3  -22 ± 3
CC=C=C(N)C1=NC1 >> CC#C/C(N)=C1/CN1  196 ± 2  24 ± 2
CC=C=C(N)C1=NC1 >> C/C=C/C(=N)C1=NC1  236 ± 2  -66 ± 2
CC=C=C(N)C1=NC1 >> C/C=C\C(=N)C1=NC1  244 ± 2  -50 ± 2
CC=C=C(N)C1=NC1 >> CC=C=C(N)C1=CN1  266 ± 2  145 ± 2
CC(C)(C)CCCl.Cl >> C.C=C(C)CCCl.Cl  299 ± 3  86 ± 2
CC(C)(C)CCCl.Cl >> CC(C)CCCl.CCl  346 ± 2  30 ± 2
[C-]#[N+]CCC=C >> C=CCCC#N  165 ± 2  -95 ± 2
[C-]#[N+]CCC=C >> C=CCC#[N+][CH2-]  190 ± 2  127 ± 2
[C-]#[N+]CCC=C >> C=C1C=NCC1  278 ± 2  -85 ± 2
[C-]#[N+]CCC=C >> C#N.C=CC=C  299 ± 9  18 ± 2
[C-]#[N+]CC1CCC1 >> N#CCC1CCC1  163 ± 2  -95 ± 2
[C-]#[N+]CC1CCC1 >> C1=NC1C1CCC1  267 ± 2  94 ± 2
[C-]#[N+]CC1CCC1 >> C=C.[C-]#[N+]CC=C  293 ± 9  102 ± 2
[C-]#[N+]CC1CCC1 >> C=CCCCC#N  315 ± 9  -109 ± 2
[C-]#[N+]CC1CCC1 >> C1CC(C2=NC2)C1  361 ± 2  75 ± 2
CC(=O)CC(Cl)CC(C)=O >> CC1=C[C@H](Cl)C[C@](C)(O)O1  163 ± 3  5 ± 3
CC(=O)CC(Cl)CC(C)=O >> CC(=O)/C=C/CC(C)=O.Cl  236 ± 3  77 ± 3
CC(=O)CC(Cl)CC(C)=O >> CC(=O)CC(Cl)/C=C(\C)O  286 ± 3  49 ± 3
CC(=O)CC(Cl)CC(C)=O >> C=C(O)CC(Cl)CC(C)=O  302 ± 3  52 ± 3
CC(=O)CC(Cl)CC(C)=O >> CC(=O)CC(CCl)C(C)=O  309 ± 3  2 ± 3
CC(=O)O.CC(Cl)C(N)=O >> CC(Cl)C(=N)OC(C)(O)O  98 ± 3  48 ± 3
CC(=O)O.CC(Cl)C(N)=O >> C=C(O)O[C@](N)(O)[C@@H](C)Cl  183 ± 3  127 ± 3
CC(=O)O.CC(Cl)C(N)=O >> CC(=O)C(C)(Cl)C(N)=O.O  327 ± 3  44 ± 3
C#[N+][O-].CC#CC(C)Cl >> Cc1oncc1C(C)Cl  62 ± 3  -338 ± 3
C#[N+][O-].CC#CC(C)Cl >> C=[N+]([O-])C(C)=C=C(C)Cl  151 ± 3  -78 ± 3
C#[N+][O-].CC#CC(C)Cl >> Cl.[C-]#[N+]OC(C)=C=CC  162 ± 3  61 ± 3
C#[N+][O-].CC#CC(C)Cl >> C=C=C(C(C)Cl)[N+](=C)[O-]  170 ± 3  -65 ± 3
C=C=C1OC(Cl)CP1 >> C=C=C1OC=CP1.Cl  184 ± 2  76 ± 2
C=C=C1OC(Cl)CP1 >> C=C=C=PCC=O.Cl  221 ± 2  87 ± 2
C=C=C1OC(Cl)CP1 >> C=CC1=PCC(Cl)O1  237 ± 2  -94 ± 2
C=C=C1OC(Cl)CP1 >> CC1=C2OC(Cl)CP12  270 ± 2  95 ± 2
C=C=C1OC(Cl)CP1 >> C=C=C=PCC(O)Cl  287 ± 2  41 ± 2
C=C=C1OC(Cl)CP1 >> C=CC(=O)P/C=C/Cl  296 ± 9  -34 ± 2